Calculated relative energies of isomers, kcal/mol (electronic energies, gas phase; best shapes found; machine-learned potential)

N=CC1CC(=O)C1=S  0.0
C=c1c[nH+]o/c1=C\[S-]  52.7 ± 2.1
S[C@@H]1[C@]23C=NO[C@]12C3  62.1 ± 0.6
S=CC12CC1=CNO2  82.5 ± 0.6

---

C[C@H]1C[C@@H](CO)[C@H](C)C1  0.0
C[C@H]1[C@H](O)[C@@H](C)C[C@H]1C  1.6 ± 0.4
C=CC[C@@H](C)[C@@H](C)CO  19.0 ± 0.4